Loss of propene: 7 computed examples (electronic energies, gas phase; closed-shell steps only; machine-learned potential)

(barrier; kcal/mol)
CC(C)NC(C)Br>>C=CC.CC(N)Br  80.3 ± 0.5
CCC(/C=C(/N)Cl)C(C)C>>C=CC.CC/C=C\C(N)Cl  71.1 ± 0.7
C=CCC(C)/C(C)=C\O>>C/C=C(\C)C=O.C=CC  61.8 ± 0.4
CC(C)C(N)(Cl)C(=O)Cl>>C=CC.N/C(Cl)=C(\O)Cl  65.0 ± 0.6
C=CC(F)NCCC>>C=CC.C=CC(N)F  82.5 ± 0.6
C=CC/C=[NH+]/[BH-](C)C>>C#[N+][BH-](C)C.C=CC  52.3 ± 0.6
CCCNC#CC(=O)N=O>>C=CC.N=C=CC(=O)N=O  46.7 ± 2.1